Lowest calculated barriers found (gas phase, electronic energies; products apart; closed-shell steps only; ±0.8 kcal/mol)

# COC/C=C/N(C)CN(C)C
  C/C=C/N(C)CN(C)C.C=O   reaction energy 9.2 kcal/mol, Ea = 70.4 kcal/mol  (loss of formaldehyde)